Computed reactions, easiest found (electronic energies, gas phase; reactants and products apart; from a machine-learned potential, ±3 kJ/mol)

From C/C=C(\Cl)CS.O=NNCCO

| product | barrier (kJ/mol) | reaction energy (kJ/mol) |
|---|---|---|
| C[C@H](O/N=N/CCO)[C@H](Cl)CS | 153 | -59 |
| C/C=C(\Cl)C(S)N=O.NCCO | 258 | 39 |

From CCCOCC.NC1=N[SiH2]1

| product | barrier (kJ/mol) | reaction energy (kJ/mol) |
|---|---|---|
| CCCO[SiH2]/N=C(/N)CC | 154 | -343 |
| CCOC[C@H](C)[C@@]1(N)N[SiH2]1 | 347 | -44 |
| CCCOCCC1(N)N[SiH2]1 | 372 | -40 |